Lowest calculated barriers found (electronic energies, gas phase; products apart; closed-shell steps only)

Start: N#COC1(Cl)COO1

| product | barrier (kJ/mol) | reaction energy (kJ/mol) |
|---|---|---|
| C=O.N#COC(=O)Cl | 105 ± 9 | -264 ± 2 |
| ClC1=COO1.N=C=O | 148 ± 2 | -10 ± 2 |
| N#COOCC(=O)Cl | 243 ± 2 | -80 ± 2 |


Start: C=N[C@@]12C=NC(=C)C[C@@H]1C2

| product | barrier (kJ/mol) | reaction energy (kJ/mol) |
|---|---|---|
| C=C=N/C=C(\CC=C)N=C | 206 ± 3 | +92 ± 3 |
| C=NC1=CN=C2CCC1C2 | 210 ± 9 | +52 ± 3 |
| C#N.C=C1CC2CC2=CN1 | 296 ± 3 | +109 ± 3 |
| C=N[C@]12[C@@H]3[C@H]1CC(C)=N[C@@H]32 | 312 ± 9 | +82 ± 3 |
| C=NC1=CNC(=C)CC=C1 | 340 ± 3 | -39 ± 3 |


Start: CC1C(C)(C)C1(C)C

| product | barrier (kJ/mol) | reaction energy (kJ/mol) |
|---|---|---|
| C=C(C)C(C)C(C)C | 303 ± 8 | -24 ± 1 |
| C=C(C)C(C)(C)CC | 307 ± 1 | -26 ± 1 |
| C=CC(C)(C)C(C)C | 310 ± 8 | -17 ± 1 |
| CC(C)=CC(C)(C)C | 383 ± 9 | -25 ± 1 |
| C.C=C1C(C)C1(C)C | 424 ± 8 | +125 ± 1 |


Start: C=C1NNCN1SCN

| product | barrier (kJ/mol) | reaction energy (kJ/mol) |
|---|---|---|
| C=C1NNC[NH+]1[S-].C=N | 155 ± 3 | +178 ± 3 |
| NCCC1=[N+]([S-])CNN1 | 173 ± 3 | -33 ± 3 |
| CC1=NNCN1SCN | 265 ± 3 | -50 ± 3 |
| C=N.NCS/N=C1\CN1 | 279 ± 9 | +130 ± 3 |